Computed reactions, easiest found (electronic energies, gas phase; relative to separate molecules; ±0.9 kcal/mol)

Reactions of C#CN=C=C=O.C=C1NC1(N)Cl

| product | reaction energy (kcal/mol) | barrier (kcal/mol) |
|---|---|---|
| C#C/N=C1\C(=O)C[C@@]12N[C@@]2(N)Cl | -66.4 | 5.5 |
| N[C@@]1(Cl)N[C@]12CC=C=NC2=C=O | -63.5 | 18.4 |
| C=C(CC1=NC1(N)Cl)N=C=C=O | -54.7 | 22.6 |